Easiest reactions found, calculated (gas phase, electronic energies; products apart; from a machine-learned potential, ±4 kJ/mol)

Reactant: O=C(/C=C(\O)c1cccs1)CS
Product: O=C(/C=C(\O)CS)c1cccs1
Barrier: 11 kJ/mol
Reaction energy: -5 kJ/mol

Reactant: O=C(/C=C(\O)c1cccs1)CS
Product: O=C=CC(=O)CS.c1ccsc1
Barrier: 325 kJ/mol
Reaction energy: 121 kJ/mol

Reactant: O=C(/C=C(\O)C(F)F)CC1CCC1
Product: O=C(/C=C(\O)CC1CCC1)C(F)F
Barrier: 18 kJ/mol
Reaction energy: -2 kJ/mol

Reactant: O=C(/C=C(\O)C(F)F)CC1CCC1
Product: CC1CCC1.O=C=CC(=O)C(F)F
Barrier: 288 kJ/mol
Reaction energy: 109 kJ/mol

Reactant: CS(=O)(=O)/C(O)=C/C(=O)CC(F)F
Product: CS(=O)(=O)C(=O)/C=C(\O)CC(F)F
Barrier: 13 kJ/mol
Reaction energy: -11 kJ/mol

Reactant: CS(=O)(=O)/C(O)=C/C(=O)CC(F)F
Product: CS(=O)O.O=C=CC(=O)CC(F)F
Barrier: 123 kJ/mol
Reaction energy: 85 kJ/mol

Reactant: CS(=O)(=O)/C(O)=C/C(=O)CC(F)F
Product: CC(F)F.CS(=O)(=O)C(=O)C=C=O
Barrier: 283 kJ/mol
Reaction energy: 76 kJ/mol